Computed reactions, easiest found (gas phase, no zero-point energy; closed-shell steps only; ±0.6 kcal/mol)

{"reactant": "CS/C=N/C(C)(C)CF", "reactions_kcal_mol": [{"product": "CSCN1C(F)C1(C)C", "reaction_energy": 20.3, "barrier": 81.2}]}